Computed reactions and their energies (gas phase, electronic energies; products apart; from a machine-learned potential, ±0.6 kcal/mol)

COC1=C=NC(C)=C(F)CC1

| product | reaction energy (kcal/mol) | kind |
|---|---|---|
| COC1=C2N=C(C)C2(F)CC1 | -5.1 | ring closure (ring of 4) |
| C=C(OC)C1=NC1(C)C(=C)F | +3.7 | [3,3] sigmatropic shift |
| COC1=CCC(F)C(C)=N[C]1 | +11.9 | [1,6] hydrogen shift |
| COC1(F)CCC#CN=C1C | +8.2 | [1,5] shift of a group |


CCC(C)N(C)C#CN

| product | reaction energy (kcal/mol) | kind |
|---|---|---|
| C=CCC.CN=C=CN | +11.5 |  |
| CC[C@H]1C[C@H](N)[C]N1C | -8.3 |  |
| CCC(C)N(C)[C]C=N | +6.0 | [1,2] hydrogen shift |
| C/C=C/C.CNC#CN | +20.3 |  |


NC[C@]1([SiH3])C[C@@]1(N)O

| product | reaction energy (kcal/mol) | kind |
|---|---|---|
| NCC([SiH3])CC(N)=O | -33.4 |  |
| CC([SiH3])(CN)C(N)=O | -35.1 |  |
| NC[C@]1([SiH3])C[C@@]1([NH3+])[O-] | +27.0 | [1,3] hydrogen shift |
| N=C(O)CC([SiH3])CN | -18.6 |  |
| N.NCC1([SiH3])CC1=O | +20.6 | loss of ammonia |
| N=C1CC1([SiH3])CN.O | +22.3 | loss of water |


CC/C(C)=C(/CC)OC=O

| product | reaction energy (kcal/mol) | kind |
|---|---|---|
| C/C=C(\C)[C@]1(CC)O[C@@H]1O | +20.7 |  |
| CC=C=C(C)CC.O=CO | +25.0 | loss of formic acid |
| CC/C(C)=C(\O)CC.[C-]#[O+] | +8.2 | loss of carbon monoxide |
| CC/C=C(\C)CC.O=C=O | -17.6 | loss of carbon dioxide |
| C.C=C(CC)C(=C)OC=O | +20.6 | loss of methane |